[1,5] hydrogen shift, calculated (electronic energies, gas phase; closed-shell steps only)

(barrier; kcal/mol)
C=C/C(C)=C(\P)CC → C/C=C(/C)C(=P)CC: 32.3 ± 0.6
CC(C#N)=C1CC1 → CC(=C=N)C1=CC1: 75.1 ± 0.5
C/C(N=N)=N/CS → CC(/N=C\S)=N/N: 24.5 ± 0.5
COCC1CC[C+]1c1ccc(C(F)(F)F)cc1 → C=[O+]C[C@H]1CC[C@@H]1c1ccc(C(F)(F)F)cc1: 15.5 ± 1.2
C=C(C)/C(C)=N\S → CC(C)=C(C)N=S: 28.1 ± 0.5
NCC#CCC[SiH3] → [NH3+]CC#C[CH-]C[SiH3]: 64.2 ± 0.5
CC/N=C/N=C(/C)NC → CCN/C=N\C(C)=N\C: 7.5 ± 0.6
OCC[CH+]/C=C\Cl → [OH2+]CCC=C=CCl: 25.6 ± 0.5
CC#CC#CC1CO/C1=N\C → C=C=C=C=CC1CO/C1=N\C: 81.3 ± 0.8
CC1=CN=C(C)C1 → CC1=CC(C)N=C1: 29.7 ± 0.5